[1,5] shift of a group, calculated reaction energy and barrier (electronic energies, gas phase; closed-shell steps only; from a machine-learned potential)

(reaction energy, barrier; kcal/mol)
OC1OC=CC1=S → O=C/C=C1/SC1O: +16.8 ± 0.5, 24.8 ± 0.6
CC1=CC(C)=C(C#N)C(C)N1 → CC1=CC(C)(C)NC=C1C#N: +2.0 ± 0.8, 69.7 ± 2.2
C=C(CC)C1=C(C(C)(C)Br)N1 → CC/C(CBr)=C1\NC1=C(C)C: -14.9 ± 0.8, 27.1 ± 0.8
COCCC(=O)/C=C(/C)[O-] → CC(=O)C(C)C(=O)CC[O-]: +8.8 ± 0.4, 74.9 ± 0.5
CC1=CC2=NCCN1C2 → CC1=NCC(N2CC2)=C1: -30.4 ± 0.6, 38.6 ± 2.1
C=c1cc(O)o/c1=C\O → O=C(O)/C=C1/C/C1=C/O: +5.4 ± 0.4, 51.0 ± 0.4
CC1=COC(=N)C(C)C=C1 → C/C(C=O)=C/[C@@H]1C(=N)[C@H]1C: +33.5 ± 0.7, 54.8 ± 0.7
C=C(C)/N=C(/COC)NO → COCC(=N)/N=C(/C)CO: -39.5 ± 0.7, 55.0 ± 2.1
BC1=CC(C)(C)C=C1N → BC1=C(N)C(C)C(C)=C1: -8.1 ± 0.6, 47.5 ± 0.7
CC1=NC=C=CPC1OC#N → CC(=C/OC#N)/N=C/C1=[PH]=C1: +6.7 ± 0.8, 54.4 ± 0.9